Calculated reaction energies (gas phase, no zero-point energy; reactants and products apart; from a machine-learned potential)

# CCC(=S)N1CN1

| product | reaction energy (kcal/mol) | kind |
|---|---|---|
| C=[NH+]/N=C(\[S-])CC | -15 ± 1 | ring opening |
| CCC1=NNCS1 | -31 ± 1 | [1,3] shift of a group |

# C[C@@H](C[SiH3])[C@@H](S)SP(C)C

| product | reaction energy (kcal/mol) | kind |
|---|---|---|
| CC(C=S)C[SiH3].CP(C)S | +21 ± 1 |  |
| CCC[SiH3].CP(C)SC=S | +18 ± 1 |  |

# CO[C@@]1(N=O)C[C@H](S)O1

| product | reaction energy (kcal/mol) | kind |
|---|---|---|
| COC(O)(CC=S)N=O | -9 ± 1 |  |
| C=CS.COC(=O)N=O | +2 ± 2 | retro-[2+2] cycloaddition |
| C=O.O/N=C1/CC(S)O1 | -1 ± 1 | loss of formaldehyde |
| C=O.O/N=C1\CC(S)O1 | 0 ± 1 | loss of formaldehyde |
| CO/C(CC=O)=N/OS | -12 ± 1 |  |

# C[C@@H]1CNC(=N)[C@@H]1N

| product | reaction energy (kcal/mol) | kind |
|---|---|---|
| C[C@@H]1CN=C(N)[C@@H]1N | -3 ± 1 | [1,3] hydrogen shift |
| C[C@H](CN)[C@@H](N)C#N | +7 ± 1 |  |
| C=CCN/C(N)=C/N | +28 ± 1 |  |
| CC1CNC(N)=C1N | +9 ± 1 | [1,3] hydrogen shift |
| CC1C[NH2+]C([NH-])=C1N | +46 ± 1 | hydrogen shift |

# CCOC(N)(N)S

| product | reaction energy (kcal/mol) | kind |
|---|---|---|
| CCOC(N)([NH3+])[S-] | +14 ± 1 | [1,3] hydrogen shift |
| CCO.NC(N)=S | -5 ± 1 | loss of ethanol |
| CCO.N=C(N)S | +8 ± 1 | loss of ethanol |
| CCOC(=N)N.S | +1 ± 1 | loss of hydrogen sulfide |
| C=C.NC(N)(O)S | +16 ± 1 | loss of ethylene |

# C[Si]1(O)CC1.ClC1CCCC1

| product | reaction energy (kcal/mol) | kind |
|---|---|---|
| CC[Si](C)([O-])[Cl+]C1CCCC1 | -15 ± 1 |  |

# CC(C)(SS)SC#CC=O

| product | reaction energy (kcal/mol) | kind |
|---|---|---|
| C=C(C)SS.O=CC=C=S | +7 ± 1 |  |
| CC(C)=S=S.O=CC=C=S | +7 ± 1 |  |
| CC(C)=S.O=CC(S)=C=S | +7 ± 1 |  |
| CC(C)(C#CC=O)SSS | -5 ± 1 |  |

# CSC1=CN(C)O1

| product | reaction energy (kcal/mol) | kind |
|---|---|---|
| C/N=C/C(=O)SC | -62 ± 1 | ring opening |
| CSC1[C]N(C)O1 | +24 ± 1 | [1,2] hydrogen shift |

# ClC1=CCN1.O/C(F)=C\OP

| product | reaction energy (kcal/mol) | kind |
|---|---|---|
| O=C(F)[C@@H](OP)[C@H]1CN[C@@H]1Cl | -54 ± 1 | addition |
| O[C@@](F)(COP)[C@@]1(Cl)C=CN1 | -31 ± 1 | addition |

# CCC(=O)[SiH3].FC1(Cl)NC1=S

| product | reaction energy (kcal/mol) | kind |
|---|---|---|
| CC[C@@](O)([SiH3])SC1=N[C@]1(F)Cl | -19 ± 1 | addition |
| C/C=C(/[SiH3])OS[C@@H]1N[C@@]1(F)Cl | -1 ± 1 | addition |

# C/C(N)=C(\S)Br.CC1C=CC1=N

| product | reaction energy (kcal/mol) | kind |
|---|---|---|
| C[C@@H]1C[C@@H]([C@@](C)(N)C(=S)Br)C1=N | -27 ± 1 | addition |
| C[C@@H]1C[C@H]([C@@](C)(N)C(=S)Br)C1=N | -27 ± 1 | addition |
| C[C@@H]1C(=N)C[C@H]1[C@@](C)(N)C(=S)Br | -26 ± 1 | addition |
| CC(=N)[C@@](S)(Br)[C@H]1CC(=N)[C@H]1C | -24 ± 1 | addition |

# C=C(OC1CC1=O)SN

| product | reaction energy (kcal/mol) | kind |
|---|---|---|
| C=C(OC1OC1=C)SN | +3 ± 1 | [1,3] shift of a group |
| CC(=O)SN.O=C1C=C1 | -6 ± 1 |  |
| CC(OC1CC1=O)=S=N | +20 ± 1 | [1,4] hydrogen shift |
| NSC(=O)COC1=CC1 | +1 ± 1 | [3,3] sigmatropic shift |
| NCC(=S)OC1CC1=O | -17 ± 1 | [1,3] shift of a group |
| C=C(C=O)OC(=C)SN | -24 ± 1 |  |